Calculated reaction energies (gas phase, no zero-point energy; relative to separate molecules; ±0.018 eV)

reactant: CO[CH:2]1C[S:1]1.[OH2:3]
product: CO[CH:2](C[SH:1])[OH:3]
bonds: broken S1-C2, O3-H4; formed S1-H4, C2-O3
reaction energy: -0.74 eV